Computed reactions, easiest found (gas phase, no zero-point energy; reactants and products apart; closed-shell steps only)

# CC1(O)OCO1.O=C(Cl)C1=NOO1
→ CC1(OC(=O)C2=NOO2)OCO1.Cl: barrier 32 ± 1 kcal/mol, reaction energy -7 ± 1 kcal/mol
# NC1(O)CCCPN1
→ N=C1CCCPN1.O: barrier 42 ± 1 kcal/mol, reaction energy 7 ± 1 kcal/mol  (loss of water)
→ NPCCCC(N)=O: barrier 43 ± 1 kcal/mol, reaction energy -9 ± 1 kcal/mol
→ NC1=NPCCC1.O: barrier 44 ± 1 kcal/mol, reaction energy 6 ± 1 kcal/mol  (loss of water)
→ N.OC1=NPCCC1: barrier 49 ± 1 kcal/mol, reaction energy 6 ± 1 kcal/mol  (loss of ammonia)
→ N=C(O)CCCPN: barrier 56 ± 1 kcal/mol, reaction energy 6 ± 1 kcal/mol
→ [NH3+]C1(O)CCCP[N-]1: barrier 58 ± 1 kcal/mol, reaction energy 42 ± 1 kcal/mol  ([1,3] hydrogen shift)
# CC[C@@H](/C=C/[C@H](C)NN)[SiH2]C
→ CCC(/C=C/C(C)=N)[SiH2]C.N: barrier 69 ± 1 kcal/mol, reaction energy -20 ± 1 kcal/mol  (loss of ammonia)
→ CC[C@H]([SiH2]C)[C@@H]1C[C@H](C)N1N: barrier 71 ± 1 kcal/mol, reaction energy 1 ± 1 kcal/mol
→ CC[C@H]([SiH2]C)[C@H]1C[C@H](C)NN1: barrier 102 ± 1 kcal/mol, reaction energy -13 ± 1 kcal/mol
→ C.CCC(/C=C/C=N\N)[SiH2]C: barrier 103 ± 1 kcal/mol, reaction energy 5 ± 1 kcal/mol  (loss of methane)
# C[C@@H](O)[C@](C)(C#CBr)N=S
→ C/C(C#CBr)=N\S.CC=O: barrier 24 ± 2 kcal/mol, reaction energy -5 ± 2 kcal/mol  (loss of acetaldehyde)
→ C/C(C#CBr)=N\S.C=CO: barrier 34 ± 2 kcal/mol, reaction energy 5 ± 2 kcal/mol
# NCC1CC=C(C(=O)P)S1
→ NCC1CC=C(C(O)=P)S1: barrier 46 ± 1 kcal/mol, reaction energy 5 ± 1 kcal/mol  ([1,3] hydrogen shift)
→ NCC1CCC(C([O-])=P)=[S+]1: barrier 51 ± 2 kcal/mol, reaction energy 25 ± 2 kcal/mol  ([1,4] hydrogen shift)
→ [NH2+]=CC1CC/C(=C(\[O-])P)S1: barrier 52 ± 2 kcal/mol, reaction energy 42 ± 2 kcal/mol  ([1,4] hydrogen shift)
→ NC[C@@H]1C[C@@H]2PC(=O)[C@@H]2S1: barrier 64 ± 2 kcal/mol, reaction energy -4 ± 1 kcal/mol
→ NC[C@@H]1CC=C([C@H]2OP2)S1: barrier 68 ± 2 kcal/mol, reaction energy 6 ± 1 kcal/mol
→ NC[C@@H]1CC=C([C@@H]2OP2)S1: barrier 68 ± 2 kcal/mol, reaction energy 6 ± 1 kcal/mol
→ NCC/C=C\C(=S)C(=O)P: barrier 71 ± 1 kcal/mol, reaction energy 18 ± 1 kcal/mol
→ NCC1C=C/C(=C(\O)P)S1: barrier 74 ± 1 kcal/mol, reaction energy 6 ± 1 kcal/mol  ([1,5] hydrogen shift)
→ NC/C=C/CC(=S)C(=O)P: barrier 78 ± 1 kcal/mol, reaction energy 20 ± 1 kcal/mol
→ C=N.O=C(P)C1=CCCS1: barrier 106 ± 1 kcal/mol, reaction energy 23 ± 1 kcal/mol
# NOCCl.O=CC(F)CF
→ O[C@@H](NOCCl)[C@@H](F)CF: barrier 32 ± 1 kcal/mol, reaction energy -17 ± 1 kcal/mol  (addition)
# N=C1C=C2OCC2O1
→ C=COC(=N)C=C=O: barrier 33 ± 1 kcal/mol, reaction energy -20 ± 1 kcal/mol
→ O=C1NC1C1=CCO1: barrier 51 ± 2 kcal/mol, reaction energy 16 ± 1 kcal/mol  ([3,3] sigmatropic shift)
→ C=O.N=C1C=C=CO1: barrier 66 ± 2 kcal/mol, reaction energy 56 ± 2 kcal/mol  (retro-[2+2] cycloaddition)
→ NC1=C=C2OCC2O1: barrier 73 ± 1 kcal/mol, reaction energy 36 ± 1 kcal/mol  ([1,3] hydrogen shift)
→ N=C=CC1OCC1=O: barrier 74 ± 1 kcal/mol, reaction energy 0 ± 1 kcal/mol
→ C=C1OCC1OC#N: barrier 98 ± 1 kcal/mol, reaction energy 3 ± 1 kcal/mol
# N=C1CC=CO1.NC1(Cl)C=CC1
→ N=C1C=C[C@@H]([C@H]2C[C@@](N)(Cl)C2)O1: barrier 35 ± 1 kcal/mol, reaction energy -35 ± 1 kcal/mol  (addition)
→ N=C(C/C=C\O)NC1(Cl)C=CC1: barrier 41 ± 1 kcal/mol, reaction energy -9 ± 1 kcal/mol
→ N[C@@]1(N[C@@]2(Cl)C=CC2)CC=CO1: barrier 50 ± 1 kcal/mol, reaction energy -9 ± 1 kcal/mol  (addition)
→ N=C1CC[C@@H](N[C@]2(Cl)C=CC2)O1: barrier 54 ± 1 kcal/mol, reaction energy -21 ± 1 kcal/mol  (addition)
→ N[C@@]1(Cl)C=C[C@@H]1N[C@H]1CC=CO1: barrier 55 ± 1 kcal/mol, reaction energy -9 ± 1 kcal/mol  (addition)
# CC#CC(C)(C)CON
→ CC#CCC(C)(C)ON: barrier 97 ± 1 kcal/mol, reaction energy -5 ± 1 kcal/mol
# CC1=C(O)CP1Cl
→ C=C(O)/C(C)=P/Cl: barrier 21 ± 1 kcal/mol, reaction energy 9 ± 1 kcal/mol  (ring opening)
→ CC1=PCC1=O.Cl: barrier 38 ± 1 kcal/mol, reaction energy 26 ± 1 kcal/mol  (loss of hydrogen chloride)
→ CC1=C(O)C=P1.Cl: barrier 62 ± 1 kcal/mol, reaction energy 66 ± 1 kcal/mol  (loss of hydrogen chloride)
→ C=C1C(=O)CP1Cl.[H][H]: barrier 66 ± 1 kcal/mol, reaction energy 33 ± 1 kcal/mol  (loss of hydrogen)
→ CC(=C=O)P(C)Cl: barrier 75 ± 1 kcal/mol, reaction energy -3 ± 1 kcal/mol
# N=C1[C@H]2N[C@@H]12.N=C=C(F)C=O
→ N#CC(F)C=O.N#CC1CN1: barrier 26 ± 1 kcal/mol, reaction energy -73 ± 1 kcal/mol
→ N=C=C(F)[C@@H](O)/N=C1\[C@H]2N[C@@H]12: barrier 32 ± 1 kcal/mol, reaction energy -11 ± 1 kcal/mol  (addition)
# CN/C(S)=C(/C)O
→ C[NH2+]/C([S-])=C(/C)O: barrier 33 ± 1 kcal/mol, reaction energy 17 ± 1 kcal/mol  ([1,3] hydrogen shift)
→ CNC(=S)C(C)O: barrier 47 ± 1 kcal/mol, reaction energy -15 ± 1 kcal/mol  ([1,3] hydrogen shift)
→ CN=C=C(C)O.S: barrier 67 ± 1 kcal/mol, reaction energy 36 ± 1 kcal/mol  (loss of hydrogen sulfide)
→ CN[C@@]1(S)O[C@@H]1C: barrier 70 ± 1 kcal/mol, reaction energy 17 ± 1 kcal/mol